Calculated reactions (gas phase, electronic energies; relative to separate molecules; closed-shell steps only)

reaction, barrier (kcal/mol)
C=C(C)/C(C)=C\P>>CC1=C(C)C(P)C1  44 ± 1
C=C(C)/C(C)=C\P>>C[C@@H]1C[C@@]1(C)C=P  47 ± 2
C=C(C)/C(C)=C\P>>CC1=C(C)CPC1  48 ± 2
C=C(C)/C(C)=C\P>>CC(C)=C(C)C=P  49 ± 2
C=C(C)/C(C)=C\P>>C=C(C)C(C)C=P  72 ± 1
C=C(C)/C(C)=C\P>>CC(C)=C1CC1P  74 ± 2
C=C(C)/C(C)=C\P>>C.C=C=C(C)C=P  81 ± 1
C=CC1(CC)SC=C1N>>C=C.C=CC1=C(N)CS1  60 ± 1
CO/C=[NH+]/C(C)=O>>COC1[NH+]=C(C)O1  24 ± 1
CO/C=[NH+]/C(C)=O>>CC#[O+].COC=N  33 ± 1
CO/C=[NH+]/C(C)=O>>CO[C]NC(C)=[OH+]  33 ± 1
CO/C=[NH+]/C(C)=O>>CO/C=N/C(C)=[OH+]  38 ± 1
CO/C=[NH+]/C(C)=O>>CC(=O)[NH+](C)C=O  68 ± 1
CO/C=[NH+]/C(C)=O>>C=C(O)/[NH+]=C/OC  77 ± 1
CO/C=[NH+]/C(C)=O>>CO/C(C)=[NH+]/C=O  79 ± 1
CO/C=[NH+]/C(C)=O>>C.CC(=O)NC#[O+]  83 ± 1
C/N=C(\S)NS.N=C(Cl)C1=C(Cl)OO1>>C=N[C@@](S)(NS)[C@@]1(C(=N)Cl)OO[C@@H]1Cl  37 ± 1
C/N=C(\S)NS.N=C(Cl)C1=C(Cl)OO1>>C=N[C@@](S)(NS)N[C@@H](Cl)C1=C(Cl)OO1  43 ± 1
Nn1ccoc1=S.O=NC(O)F>>NN1C(=S)OCC1O/N=C(/O)F  33 ± 1
CCC(C)(CSS)NC>>CCC(C)(C=S)NC.S  71 ± 1
CCC(C)(CSS)NC>>C.CC/C(=C/SS)NC  94 ± 1
CCC(C)(CSS)NC>>C/N=C(\C)CSS.CC  100 ± 1
CCC(C)(CSS)NC>>C.CC/C(CSS)=N/C  100 ± 1
CCC(C)(CSS)NC>>CN[C@@H](C)[C@@H](C)CSS  115 ± 1
CCCOCCCN>>C=CCN.CCCO  72 ± 1
CCCOCCCN>>C=CCOCCC.N  73 ± 1
CCCOCCCN>>C=CC.NCCCO  74 ± 1
CCCOCCCN>>C=N.CCCOCC  88 ± 2
CCCOCCCN>>C=CN.CCCOC  88 ± 2
C/C=C1/CCOP(C#N)[SiH2]1>>C/C=C(/CC=O)[SiH2]P=C=N  64 ± 1
C/C=C1/CCOP(C#N)[SiH2]1>>C=C/C(=C/C)[SiH2]P(O)C#N  73 ± 1
C/C=C1/CCOP(C#N)[SiH2]1>>C/C=C1/CC2NC#P(O2)[SiH2]1  78 ± 1
C/C=C1/CCOP(C#N)[SiH2]1>>C#N.C/C=C1/CCOP=[SiH]1  87 ± 1